Computed activation energies (gas phase, electronic energies; closed-shell steps only; ±1 kcal/mol)

CO[P:1](CC(=O)C[NH:3][C:4](C)=O)(OC)=[O:2]>>CO[P:1]1(OC)([O:2][C:4](C)=O)CC(=O)C[NH:3]1
broken N3-C4; formed P1-N3, O2-C4
activation energy 63.4 kcal/mol

COP(=O)(CC(=O)C[NH:1][C:2](=O)[CH3:3])OC>>COP(=O)(CC(=O)C[N:1]=[C:2]=O)OC.[CH4:3]
broken N1-H4, C2-C3; formed C3-H4
activation energy 94.2 kcal/mol